Reactions found by calculation (gas phase, electronic energies; products apart; ±0.017 eV)

CO[C:1](C)([O:2]C)[CH2:3][C:4](=O)[OH:5] → CO[C:1](C)=[CH2:3].C[OH:2].O=[C:4]=[O:5] (fragmentation): broken C1–O2, C3–C4, O5–H6; formed O2–H6; reaction energy 0.46 eV, Ea = 1.67 eV

CO[C:1](CC(=O)O)([O:2]C)[CH3:3] → CO[C:1](CC(=O)O)=[CH2:3].C[OH:2] (loss of methanol): broken C1–O2, C3–H4; formed O2–H4; reaction energy 0.77 eV, Ea = 2.75 eV

CO[C:1](OC)([CH3:2])[CH2:3]C(O)=[O:4] → CO[C:1](OC)=[CH2:2].OC(=[CH2:3])[OH:4] (fragmentation): broken C1–C3, C2–H5; formed O4–H5; reaction energy 2.04 eV, Ea = 2.98 eV

C[C:1](CC(=O)O)([O:2]C)[O:3][CH3:4] → C[C:1](CC(=O)O)=[O:3].C[O:2][CH3:4] (fragmentation): broken C1–O2, O3–C4; formed O2–C4; reaction energy 0.27 eV, Ea = 3.26 eV

COC(C)(OC)[CH2:1]C(O)=[O:2] → COC(C)(OC)[CH:1]=C(O)[OH:2] ([1,3] hydrogen shift): broken C1–H3; formed O2–H3; reaction energy 0.86 eV, Ea = 3.29 eV